Isomers by computed energy, kcal/mol (gas phase, electronic energies; best shapes found; from a machine-learned potential, ±0.5 kcal/mol)

CC(=N)NCC(C)C  0
CC(=N)C(C)(C)CN  6
CC1(C)CNC1(C)N  15
CN1C(C)(C)C1(C)N  28

---

NC(=O)CCCO  0
NC1(O)CCCO1  9
N=C(O)CCCO  14

---

COCCC(=O)Cl  0
C=CC(O)(Cl)OC  12
COC/C=C(/O)Cl  20

---

NC1CN=NN1  0
N=CCNN=N  17
N=CC/N=N\N  20